Isomers, calculated energies in kcal/mol (gas phase, electronic energies; best shapes found; ±0.6 kcal/mol)

CC(=S)CC1(C)CC1 < CC1(CC2CS2)CC1 < C=C(S)CC1(C)CC1
0, 3, 4

---

CCC[C@H]1CO[C@@H](C)N1 ≈ CCC[C@H]1CO[C@H](C)N1 < CCC/C(C)=N\C(C)O < C=C(CCC)NC(C)O < C=C(CCC)[NH2+]C([CH2-])O
0, 0, 1, 3, 76